Calculated barriers (gas phase, electronic energies; closed-shell steps only; ±0.8 kcal/mol)

# C[Si@@H](N)[C@H](F)[C@H](CCl)C(N)N
→ C=C(C(N)N)[C@@H](F)[Si@@H](C)N.Cl: Ea = 55.8 kcal/mol
→ C[Si@@H](N)[C@H](F)/C(=C\N)CCl.N: Ea = 66.2 kcal/mol
→ C[C@H](C(N)N)[C@@H](F)[Si](C)=[NH2+].[Cl-]: Ea = 71.7 kcal/mol